Computed reactant, transition state and product (gas phase, electronic energies; ±0.6 kcal/mol)

CN(N)C1C=CC(=O)C1 → C[N+](=N)C1CC=C([O-])C1 ([1,4] hydrogen shift)

Start (Å)
C 0.33 -1.59 1.64
N 0.42 -1.23 0.23
N -0.89 -1.54 -0.35
C 0.65 0.21 0.09
C 0.84 0.58 -1.36
C 0.09 1.62 -1.74
C -0.72 2.10 -0.59
O -1.44 3.07 -0.58
C -0.46 1.16 0.57
H 1.26 -1.32 2.13
H -0.51 -1.11 2.15
H 0.21 -2.67 1.72
H -0.99 -2.54 -0.23
H -0.77 -1.41 -1.35
H 1.59 0.40 0.62
H 1.52 0.03 -1.99
H 0.06 2.09 -2.71
H -0.20 1.73 1.46
H -1.38 0.60 0.77

Saddle point (Å), 57.3 kcal/mol above the start
C 0.21 -1.74 1.69
N 0.28 -1.20 0.35
N -0.77 -1.47 -0.48
C 0.64 0.20 0.15
C 0.65 0.35 -1.39
C -0.04 1.52 -1.73
C -0.79 2.04 -0.60
O -1.60 2.95 -0.61
C -0.39 1.24 0.63
H 1.13 -1.50 2.22
H -0.64 -1.33 2.26
H 0.10 -2.82 1.64
H -0.85 -2.50 -0.51
H -0.14 -0.62 -1.52
H 1.61 0.36 0.61
H 1.54 0.04 -1.94
H -0.09 1.97 -2.72
H 0.05 1.91 1.37
H -1.27 0.78 1.07

Product (Å), 42.4 kcal/mol from the start
C 0.55 -1.62 1.77
N 0.20 -1.28 0.40
N -0.85 -1.87 -0.18
C 0.40 0.11 0.01
C 0.48 0.27 -1.52
C 0.00 1.65 -1.76
C -0.70 2.16 -0.61
O -1.21 3.27 -0.50
C -0.71 1.07 0.46
H 1.54 -1.23 2.00
H -0.18 -1.22 2.48
H 0.57 -2.70 1.86
H -0.98 -2.75 0.31
H -0.21 -0.46 -1.97
H 1.35 0.42 0.45
H 1.47 0.07 -1.92
H 0.12 2.21 -2.67
H -0.57 1.49 1.45
H -1.67 0.56 0.42

Changing bonds at start, saddle and product (Å; atoms numbered as listed): N3–H14 1.02, 1.49, 2.36; C5–H14 2.56, 1.26, 1.10


CO[C@H]1C[C@@H](N)[C@@H](C)O1 → CO[C@H]1C=C[C@@H](C)O1.N (loss of ammonia)

Start (Å)
C 0.12 -2.67 -1.24
O 0.04 -1.26 -1.22
C -0.93 -0.78 -0.29
C -0.39 -0.74 1.13
C 0.34 0.60 1.15
N 1.69 0.44 0.63
C -0.64 1.45 0.32
C -0.05 2.63 -0.41
O -1.21 0.54 -0.64
H -0.86 -3.11 -1.45
H 0.49 -3.07 -0.30
H 0.80 -2.93 -2.04
H -1.83 -1.38 -0.41
H 0.26 -1.57 1.38
H -1.23 -0.72 1.83
H 0.42 1.01 2.16
H 2.16 1.33 0.56
H 1.64 0.04 -0.31
H -1.44 1.78 0.98
H 0.73 2.31 -1.09
H 0.36 3.35 0.30
H -0.83 3.13 -0.99

Saddle point (Å), 68.7 kcal/mol above the start
C 0.05 -2.69 -1.14
O -0.08 -1.28 -1.22
C -1.01 -0.79 -0.24
C -0.43 -0.76 1.16
C 0.16 0.63 1.18
N 1.53 0.26 0.60
C -0.70 1.48 0.26
C -0.04 2.61 -0.49
O -1.24 0.55 -0.67
H -0.91 -3.17 -1.35
H 0.40 -3.00 -0.16
H 0.76 -2.99 -1.90
H -1.93 -1.36 -0.34
H 1.22 -0.81 0.97
H -1.17 -0.96 1.93
H 0.33 1.07 2.16
H 2.34 0.79 0.91
H 1.48 0.21 -0.41
H -1.51 1.88 0.88
H 0.77 2.24 -1.13
H 0.37 3.35 0.20
H -0.76 3.10 -1.14

Product (Å), 13.4 kcal/mol from the start
C -0.08 -2.51 -1.11
O -0.14 -1.10 -1.07
C -1.23 -0.63 -0.28
C -0.90 -0.60 1.18
C -0.86 0.66 1.59
N 2.64 0.15 -0.22
C -1.19 1.58 0.46
C -0.08 2.55 0.10
O -1.47 0.69 -0.64
H -1.02 -2.93 -1.49
H 0.13 -2.94 -0.13
H 0.73 -2.77 -1.79
H -2.10 -1.24 -0.54
H 2.96 -0.47 0.51
H -0.70 -1.48 1.77
H -0.61 1.02 2.58
H 3.34 0.13 -0.95
H 1.79 -0.25 -0.60
H -2.12 2.14 0.66
H 0.85 2.01 -0.07
H 0.06 3.26 0.91
H -0.35 3.10 -0.80

Changing bonds at start, saddle and product (Å; atoms numbered as listed): C4–H14 1.09, 1.67, 3.93; C5–N6 1.46, 1.53, 3.98; N6–H14 2.58, 1.17, 1.01


COC(N)(CN)OC → CO.COC(=N)CN (loss of methanol)

Start (Å)
C -1.06 -0.54 2.15
O 0.07 -0.08 1.45
C 0.08 -0.37 0.08
N -0.20 -1.75 -0.18
C 1.47 0.01 -0.40
N 1.68 -0.09 -1.84
O -0.93 0.39 -0.59
C -0.87 1.79 -0.40
H -1.99 -0.17 1.70
H -0.97 -0.16 3.16
H -1.09 -1.63 2.18
H 0.10 -1.97 -1.12
H -1.21 -1.90 -0.16
H 2.18 -0.64 0.11
H 1.67 1.03 -0.07
H 1.83 -1.05 -2.13
H 0.88 0.27 -2.34
H -0.73 2.04 0.65
H -1.81 2.19 -0.75
H -0.06 2.24 -0.98

Saddle point (Å), 45.9 kcal/mol above the start
C -0.94 -0.36 2.15
O 0.29 -0.03 1.48
C 0.53 -0.61 0.34
N -0.24 -1.61 -0.09
C 1.86 -0.23 -0.26
N 1.91 -0.28 -1.70
O -0.86 0.47 -0.90
C -1.54 1.66 -0.62
H -1.78 -0.02 1.55
H -0.90 0.16 3.09
H -1.00 -1.44 2.29
H 0.18 -2.03 -0.91
H -1.03 -0.88 -0.49
H 2.62 -0.89 0.17
H 2.08 0.78 0.10
H 2.02 -1.22 -2.04
H 1.04 0.11 -2.06
H -1.18 2.11 0.32
H -2.62 1.49 -0.51
H -1.40 2.41 -1.40

Product (Å), 2.7 kcal/mol from the start
C -0.61 -0.87 2.67
O 0.48 -0.37 1.90
C 0.54 -0.80 0.63
N -0.33 -1.58 0.15
C 1.75 -0.19 -0.06
N 1.89 -0.46 -1.47
O -1.02 0.76 -1.70
C -1.65 1.99 -1.38
H -1.56 -0.55 2.24
H -0.49 -0.46 3.66
H -0.59 -1.96 2.70
H -0.08 -1.79 -0.81
H -1.26 0.12 -1.02
H 2.64 -0.52 0.47
H 1.69 0.89 0.09
H 2.02 -1.45 -1.65
H 1.08 -0.13 -1.98
H -1.33 2.37 -0.41
H -2.74 1.90 -1.39
H -1.35 2.70 -2.14

Changing bonds at start, saddle and product (Å; atoms numbered as listed): C3–O7 1.43, 2.15, 3.21; N4–H13 1.01, 1.15, 2.26; O7–H13 2.34, 1.42, 0.96